Computed barriers and reaction energies (gas phase, electronic energies; reactants and products apart; closed-shell steps only; from a machine-learned potential)

C[C@@H:2](N=[CH2:1])[C@@H:3](C)[OH:4]>>C/[CH:2]=N/[CH3:1].C[CH:3]=[O:4]
broken C2–C3, O4–H5; formed C1–H5
barrier 2.15 ± 0.02 eV, ΔE = +0.58 ± 0.02 eV

C[C@H]([C@@H](C)[OH:3])[N:2]=[CH2:1]>>C[C@@H]1[C@@H](C)[O:3][CH2:1][NH:2]1
broken O3–H4; formed C1–O3, N2–H4
barrier 2.36 ± 0.02 eV, ΔE = -0.31 ± 0.02 eV

C=N[C@H](C)[C@@H:1]([CH3:2])[OH:3]>>C=NC(C)[CH:1]=[CH2:2].[OH2:3]
broken C1–O3, C2–H4; formed O3–H4
barrier 3.09 ± 0.02 eV, ΔE = +0.76 ± 0.02 eV

C=N[C@H:1](C)[C@@H:2](C)[OH:3]>>C=N/[C:1](C)=[CH:2]/C.[OH2:3]
broken C1–H4, C2–O3; formed O3–H4
barrier 3.25 ± 0.02 eV, ΔE = +0.57 ± 0.02 eV

C[C@H]([C@H](O)[CH3:3])[N:2]=[CH2:1]>>C[C@@H]1[C@H](O)[CH2:3][CH2:1][NH:2]1
broken C3–H4; formed C1–C3, N2–H4
barrier 4.23 ± 0.02 eV, ΔE = -0.43 ± 0.02 eV

* * *

CC[C@@:2]1(/N=[CH:1]/C)[CH2:3][C@H:4]1C>>CC/[C:2](=N/[CH2:1]C)[C:4](C)=[CH2:3]
broken C2–C3, C4–H5; formed C1–H5
barrier 2.29 ± 0.03 eV, ΔE = -0.28 ± 0.03 eV

* * *

CC(C)(F)[CH:1]=[S:2].C[CH:3]1C[C:4](Br)=N1>>CC(C)(F)[C@@H:1]([SH:2])[C@:4]1(Br)C[C:3](C)=N1
broken C3–H5; formed C1–C4, S2–H5
barrier 1.51 ± 0.04 eV, ΔE = -1.11 ± 0.04 eV

* * *

CC(C)=C(C)[CH:1]([NH2:2])[Cl:3]>>CC(C)=C(C)[CH:1]=[NH:2].[ClH:3]
broken C1–Cl3, N2–H4; formed Cl3–H4
barrier 0.87 ± 0.03 eV, ΔE = +0.61 ± 0.02 eV

* * *

CCC1=NC[C:1](=O)[C:2](=O)[O:3]1>>CCC1=NC[C:1](=O)[O:3]1.[O+]#[C-:2]
broken C1–C2, C2–O3; formed C1–O3
barrier 1.86 ± 0.03 eV, ΔE = -0.39 ± 0.03 eV

CCC1=N[CH2:1]C(=[O:2])C(=O)O1>>CCc1n[cH:1]c([OH:2])c(=O)o1
broken C1–H3; formed O2–H3
barrier 2.85 ± 0.03 eV, ΔE = -0.54 ± 0.03 eV

CCC1=N[CH2:1]C(=O)[C:2](=O)[O:3]1>>CCC(/N=[CH:1]\C(=O)[CH:2]=O)=[O:3]
broken C1–H4, C2–O3; formed C2–H4
barrier 2.94 ± 0.03 eV, ΔE = +0.92 ± 0.03 eV

C[CH2:1]C1=[N:2]CC(=O)C(=O)O1>>C/[CH:1]=C1\OC(=O)C(=O)C[NH:2]1
broken C1–H3; formed N2–H3
barrier 3.10 ± 0.03 eV, ΔE = +0.50 ± 0.03 eV

C[CH2:1]C1=[N:2]C[C:3](=[O:4])C(=O)O1>>C/[CH:1]=C1\OC(=O)[C:3]2([OH:4])C[N:2]12
broken C1–H5; formed N2–C3, O4–H5
barrier 3.48 ± 0.03 eV, ΔE = +1.04 ± 0.03 eV

* * *

CNC[C:1](=S)Cl.NCONC#[CH:2]>>CNC[C:1]([S-])(Cl)[CH:2]=C=[NH+]OCN
formed C1–C2
barrier 0.75 ± 0.04 eV, ΔE = +0.23 ± 0.04 eV

* * *

C=C(C)[C:1](CC)([CH2:2]C)[C:3](C)=O>>C=C(C)/[C:1](CC)=[CH:2]/C.C[CH:3]=O
broken C1–C3, C2–H4; formed C3–H4
barrier 3.40 ± 0.02 eV, ΔE = +0.99 ± 0.02 eV

CCC(CC)(C(=[CH2:1])[CH3:2])[C:3](C)=[O:4]>>CCC1(CC)C(=[CH2:2])[CH2:1][O:4][CH:3]1C
broken C2–H5; formed C1–O4, C3–H5
barrier 3.72 ± 0.09 eV, ΔE = +0.24 ± 0.02 eV

* * *

CCNCC(C)(O)[P:1]([CH3:2])[NH:3]C>>CCNCC(C)(O)[P:1]=[CH2:2].C[NH2:3]
broken P1–N3, C2–H4; formed N3–H4
barrier 2.79 ± 0.03 eV, ΔE = +1.46 ± 0.03 eV

CCNC[C:1](P(C)NC)([CH3:2])[OH:3]>>CCNC[C:1](P(C)NC)=[O:3].[CH4:2]
broken C1–C2, O3–H4; formed C2–H4
barrier 3.77 ± 0.03 eV, ΔE = +0.40 ± 0.03 eV

CNP(C)C(C)(O)[CH2:3][NH:2][CH2:1]C>>CNP(C)C(C)(O)[CH3:3].C[CH:1]=[NH:2]
broken C1–H4, N2–C3; formed C3–H4
barrier 3.88 ± 0.09 eV, ΔE = +0.51 ± 0.03 eV

* * *

C1NC(=[CH2:1])[O:4][CH2:3][NH:2]1>>C(NC([CH3:1])=[O:4])[N:2]=[CH2:3]
broken N2–H5, C3–O4; formed C1–H5
barrier 1.87 ± 0.02 eV, ΔE = -0.73 ± 0.02 eV

C1NC[NH:2]C(=[CH2:1])O1>>C1NC[N:2]=C([CH3:1])O1
broken N2–H3; formed C1–H3
barrier 2.28 ± 0.02 eV, ΔE = -0.68 ± 0.02 eV

C1OC(=[CH2:1])[NH:2][CH2:3][NH:4]1>>C(OC([CH3:1])=[NH:2])[N:4]=[CH2:3]
broken N2–C3, N4–H5; formed C1–H5
barrier 2.46 ± 0.02 eV, ΔE = -0.06 ± 0.02 eV

C=C1OC[NH:3][CH2:2][NH:1]1>>C=C(OC[N:3]=[CH2:2])[NH2:1]
broken N1–C2, N3–H4; formed N1–H4
barrier 2.67 ± 0.02 eV, ΔE = +0.47 ± 0.02 eV

C=[C:1]1[NH:2]CNC[O:3]1>>C=[C:1]=[N:2]CNC[OH:3]
broken C1–O3, N2–H4; formed O3–H4
barrier 3.13 ± 0.02 eV, ΔE = +0.79 ± 0.02 eV

* * *

CNC(N=[C:2]=O)=[C:1]=N>>CNC1=N[C:2](=O)[C:1]1=N
formed C1–C2
barrier 1.04 ± 0.02 eV, ΔE = -0.51 ± 0.02 eV

* * *

CC/[C:4](F)=C(\C[CH:2]=[CH2:1])[OH:3]>>CC[C@@:4]1(F)C(=[O:3])C[C@@H:2]1[CH3:1]
broken O3–H5; formed C1–H5, C2–C4
barrier 1.97 ± 0.03 eV, ΔE = -0.46 ± 0.03 eV

C[CH2:4]/C(F)=[C:3](/O)C[CH:2]=[CH2:1]>>C/[CH:4]=C(/F)[C@:3]1(O)C[C@@H:2]1[CH3:1]
broken C4–H5; formed C1–H5, C2–C3
barrier 2.17 ± 0.03 eV, ΔE = +0.38 ± 0.03 eV

C=C[CH2:1]/[C:2]([OH:3])=[C:4](\CC)[F:5]>>C=C[CH2:1][C:4](CC)=[C:2]=[O:3].[FH:5]
broken C1–C2, O3–H6, C4–F5; formed C1–C4, F5–H6
barrier 2.59 ± 0.03 eV, ΔE = +0.37 ± 0.03 eV

CC/[C:4](F)=[C:3](/O)C[CH:2]=[CH2:1]>>CC[C@@:4]1(F)[CH2:1][C@H:2]2C[C@:3]21O
formed C1–C4, C2–C3
barrier 2.85 ± 0.09 eV, ΔE = +0.43 ± 0.03 eV

C=C[CH2:1]/[C:2](=C(/F)CC)[OH:3]>>C=C[CH:1]=[C:2]=C(F)CC.[OH2:3]
broken C1–H4, C2–O3; formed O3–H4
barrier 3.49 ± 0.03 eV, ΔE = +1.15 ± 0.03 eV

* * *

C[NH:2]C#CC(C(N)=O)=[CH2:1]>>C[N:2]=C=C=C(C(N)=O)[CH3:1]
broken N2–H3; formed C1–H3
barrier 2.86 ± 0.03 eV, ΔE = -0.08 ± 0.03 eV

CN[C:2]#CC(=[CH2:1])[C:3](N)=[O:4]>>CN[C:2]1=C=C2[CH2:1][C:3]2(N)[O:4]1
formed C1–C3, C2–O4
barrier 3.50 ± 0.03 eV, ΔE = +3.22 ± 0.03 eV

C=[C:1](C#CNC)[C:2](=O)[NH2:3]>>C=[CH:1]C#CNC.O=[C:2]=[NH:3]
broken C1–C2, N3–H4; formed C1–H4
barrier 3.55 ± 0.03 eV, ΔE = +0.83 ± 0.03 eV